Partners for N=COC(F)(F)F: lowest computed barriers found (gas phase, no zero-point energy; relative to the pair in contact; products in contact; machine-learned potential, ±3 kJ/mol)

| partner | products | barrier (kJ/mol) | reaction energy (kJ/mol) |
|---|---|---|---|
| hydroperoxide ion | C#N.OO.[O-]C(F)(F)F | 7 | -193 |
| acetate | C#N.CC(=O)O.[O-]C(F)(F)F | 19 | -114 |
| methanethiolate | C#N.CS.[O-]C(F)(F)F | 26 | -153 |
| nitronium | N#[O+].[O-]/[NH+]=C\OC(F)(F)F | 91 | -16 |
| bromide | Br.C#N.[O-]C(F)(F)F | 94 | 6 |